Calculated relative energies of isomers, kcal/mol (gas phase, electronic energies; best shapes found; machine-learned potential)

O=CNSCN=S  0
O=NCSNC=S  27 ± 2
C1SNC2ON1S2  41 ± 2
C=NOC([S-])[NH+]=S  51 ± 2

C=N[C@@]1(C)C[C@H](CC)CS1  0
C=C(CC)CN(C)C(C)=S  8 ± 1
C=C(CC)CS/C(C)=N\C  15 ± 1

C=C(C)CC(=C)C1=NC1  0
C=C1CC(C)(C)C12C=N2  7 ± 1
C[C@@]12CC[C@]1(C1=NC1)C2  10 ± 1
C=C1CC(C)(C)N2C=C12  33 ± 1
CC12CCC(=C3CN31)C2  40 ± 1

CCC(=O)NC=O  0
CCC(=O)C1NO1  74 ± 1
CC/C(O)=C1/NO1  98 ± 1

C=NOCN(C)C=O  0
C/N=C(/C)OCN=O  27 ± 1
C=NC(C)OCN=O  35 ± 1
C=NCCOCN=O  40 ± 1
CN1CC1OCN=O  51 ± 1

C=C(O)C(C=O)/C(N)=N\C  0
C=N/C(N)=C(\CO)C(=C)O  12 ± 1
C/C(O)=C1/CON(C)C1=N  27 ± 1
C=C(O)C1=C(N)N(C)OC1  33 ± 1
CN1OCC2=C(O)CC21N  61 ± 1

CN[SiH2]OC(C)C  0
CC(C)ON(C)[SiH3]  76 ± 1
CC(C)O[NH+](C)[SiH2-]  109 ± 1

C=CC(F)(C#N)C(=C)F  0
C[C@@H]1C=C(F)[C@@]1(F)C#N  2 ± 1
N#C[C@@]1(F)[C@@H]2CC[C@@]21F  11 ± 1

COC(=O)C(Cl)NC=O  0
COC(=O)C(Cl)OC=N  19 ± 1
CO/C(O)=C(/Cl)OC=N  48 ± 1

CC1=C(S)C(=O)C(O)(S)OC1  0
C[C@@H]1CO[C@@]2(S)C(=O)O[C@@]12S  4 ± 1
C[C@@H]1COC(=S)C(=O)[C@]1(O)S  4 ± 1
C[C@@H]1CO[C@](O)(S)C(=O)C1=S  10 ± 1
C[C@@H]1CO[C@@]2(S)O[C@]1(S)C2=O  23 ± 1